Calculated relative energies of isomers, kcal/mol (electronic energies, gas phase; best shapes found; from a machine-learned potential, ±0.3 kcal/mol)

isomer,energy
O=C/C=C\COC=O,0.0
O=CC1C=CCOO1,65.8
O/C=C1\C=CCOO1,70.1
C1=C[C@@H]2OC[C@@H]2OO1,83.8
O[C@@H]1[C@@H]2C=COO[C@H]12,84.1
O=CC1C=CC[O+]1[O-],110.7